Calculated reactions, lowest barriers found (electronic energies, gas phase; products apart; ±0.6 kcal/mol)

reaction, reaction energy, barrier (kcal/mol)
C[C@H](N=O)[C@](C)(O)F >> C/C=N\O.CC(=O)F  -9.4  32.8
C[C@H](N=O)[C@](C)(O)F >> CC(=O)C(C)N=O.F  11.3  45.5
C[C@H](N=O)[C@](C)(O)F >> C=C(O)C(C)N=O.F  22.3  56.7
C[C@H](N=O)[C@](C)(O)F >> C/C(=N\O)C(C)(O)F  -17.4  66.9
C[C@H](N=O)[C@](C)(O)F >> C=C(F)C(C)N=O.O  25.9  80.7
C[C@H](N=O)[C@](C)(O)F >> C.CC(N=O)C(=O)F  8.8  89.7